Lowest calculated barriers found (electronic energies, gas phase; reactants and products apart)

Reactant: CC(P)Br.CONC1=CC1
Product: Br.CC=P.CON=C1CC1
Barrier: 29.1 ± 0.7 kcal/mol
Reaction energy: -5.8 ± 0.7 kcal/mol

* * *

Reactant: S=C=C1[S+]=C=C1C1=P23[BH2-]C2C13
Product: [S+]#CC1=C2[C@]3(S1)P1[BH2-]C=C[C@]213
Barrier: 8.5 ± 0.8 kcal/mol
Reaction energy: -16.0 ± 0.9 kcal/mol

Reactant: S=C=C1[S+]=C=C1C1=P23[BH2-]C2C13
Product: B[C@H]1P=C2C#CSC#CS[C@H]21
Barrier: 26.4 ± 1.0 kcal/mol
Reaction energy: -9.8 ± 1.2 kcal/mol

Reactant: S=C=C1[S+]=C=C1C1=P23[BH2-]C2C13
Product: B[C@H]1P=C2C3=C([C]S[C@H]21)S[C]3
Barrier: 26.4 ± 1.0 kcal/mol
Reaction energy: 21.4 ± 1.0 kcal/mol

Reactant: S=C=C1[S+]=C=C1C1=P23[BH2-]C2C13
Product: B1SC2=C3S[C][C@H]3C3=P[C@@H]3[C@@H]12
Barrier: 67.3 ± 2.1 kcal/mol
Reaction energy: -21.0 ± 1.0 kcal/mol

* * *

Reactant: CO[C@H]1O[C@@H](O)[C@H]1S
Product: CO[C@@H](O)[C@H](S)C=O
Barrier: 43.9 ± 0.6 kcal/mol
Reaction energy: -11.2 ± 0.6 kcal/mol